Loss of hydrogen sulfide, calculated (gas phase, electronic energies; closed-shell steps only)

barrier in kcal/mol
C/C(O)=C/C(S)CS | CC(=O)/C=C/CS.S | 33.3 ± 0.6
OB[C@@H]1NC[C@@](O)(S)O1 | O=C1CNC(BO)O1.S | 35.0 ± 0.6
C=C1CCNC1(F)S | C=C1CCN=C1F.S | 40.0 ± 0.6
CN1[C@@H](S)[C@@H]1C#N | CN1C=C1C#N.S | 84.3 ± 0.5
C=C(CC(O)S)OC | C=C(CC=O)OC.S | 53.9 ± 0.6
O[C@@H]1OCC[C@@H]1S | OC1C=CCO1.S | 79.3 ± 2.1
C=C=C(CS)CCC | C#CC(=C)CCC.S | 59.9 ± 0.6
O=C(S)C#CCO | O=C=C=C=CO.S | 63.8 ± 0.5
O[C@@H]1OCC[C@@H]1S | O=C1CCCO1.S | 73.2 ± 0.5
C/C(O)=C/C(S)CS | C=C(S)/C=C(/C)O.S | 73.0 ± 0.6
CC(S)C(C)(C)C#N | C=CC(C)(C)C#N.S | 72.8 ± 0.6
C=C(S)[C@@H]1[SiH2]OC[C@@H]1C | C=C=C1[SiH2]OCC1C.S | 79.0 ± 0.6